Easiest reactions found, calculated (gas phase, no zero-point energy; products apart; closed-shell steps only; from a machine-learned potential)

From N=C1NCC(=S)O1

| product | barrier (kcal/mol) | reaction energy (kcal/mol) |
|---|---|---|
| N=C=NCC(O)=S | 50.9 ± 0.5 | +14.3 ± 0.5 |
| N=C=NCC(=O)S | 51.0 ± 0.5 | +10.3 ± 0.5 |
| N#CNCC(O)=S | 53.7 ± 0.5 | +8.7 ± 0.5 |
| NC1=NCC(=S)O1 | 54.9 ± 0.5 | -4.0 ± 0.5 |
| CN=C=N.O=C=S | 99.9 ± 0.5 | +3.0 ± 0.5 |


From O[C@H](CF)[C@H](O)OS

| product | barrier (kcal/mol) | reaction energy (kcal/mol) |
|---|---|---|
| O=CC(O)CF.OS | 49.5 ± 0.6 | +14.8 ± 0.6 |
| O=COS.OCCF | 88.2 ± 0.6 | +7.7 ± 0.6 |
| CF.O=CC(O)OS | 94.8 ± 0.6 | +23.2 ± 0.6 |


From CNC1=CCC=CC1=O

| product | barrier (kcal/mol) | reaction energy (kcal/mol) |
|---|---|---|
| C/[NH+]=C1\C=CCC=C1[O-] | 36.3 ± 0.6 | +18.7 ± 0.6 |
| C/N=C1/CCC=CC1=O | 71.8 ± 0.6 | +9.6 ± 0.6 |
| CN=C=CC/C=C\[C]O | 100.4 ± 0.6 | +90.3 ± 0.6 |
| C/N=C1/C(=O)C[C@H]2C[C@@H]12 | 100.6 ± 0.7 | +20.9 ± 0.6 |


From CC1(C)OC2ON=C1O2

| product | barrier (kcal/mol) | reaction energy (kcal/mol) |
|---|---|---|
| CC(C)(C#[N+][O-])OC=O | 6.8 ± 0.7 | -44.2 ± 0.6 |
| CC1(C)OC2O[C]N1O2 | 15.4 ± 0.6 | -7.9 ± 0.7 |


From C/C=C/[C@H]1NO[C@@H]1N

| product | barrier (kcal/mol) | reaction energy (kcal/mol) |
|---|---|---|
| C/C=C/C=N.NC=O | 43.7 ± 2.1 | -46.6 ± 0.6 |
| C/C=C/C(C=N)NO | 50.7 ± 2.1 | -5.0 ± 0.6 |
| CC/C=C/NOC=N | 67.4 ± 0.6 | -7.9 ± 0.6 |


From C[C@H]1O[C@@H](C)C(=O)CN1P

| product | barrier (kcal/mol) | reaction energy (kcal/mol) |
|---|---|---|
| C=C(O)[C@H](C)O[C@H](C)N=P | 48.0 ± 0.7 | +21.9 ± 0.7 |
| C/C=C(/O)CN(P)C(C)=O | 65.6 ± 0.7 | -8.5 ± 0.7 |
| C=COC(C)C(=O)CNP | 79.5 ± 0.7 | +16.1 ± 0.7 |


From NSC1(F)CCN1O

| product | barrier (kcal/mol) | reaction energy (kcal/mol) |
|---|---|---|
| FC1=NCC1.NSO | 63.5 ± 2.1 | -8.5 ± 0.6 |
| NS.ON1CC=C1F | 68.1 ± 0.6 | +38.1 ± 0.6 |
| NSC1(F)CC=N1.O | 69.4 ± 0.6 | -16.3 ± 0.6 |
| C=CC(F)(NO)SN | 70.7 ± 0.6 | +1.0 ± 0.6 |
| CCC(F)(N=O)SN | 98.5 ± 0.6 | +0.7 ± 0.6 |


From CCC(Cl)P(=[OH+])=[BH-]CF

| product | barrier (kcal/mol) | reaction energy (kcal/mol) |
|---|---|---|
| CCC=P(=[OH+])[BH-](Cl)CF | 13.1 ± 0.6 | -14.2 ± 0.6 |
| CC/C=P\O.FBCCl | 26.0 ± 0.7 | -23.0 ± 0.6 |
| CCC(Cl)P(O)CBF | 36.9 ± 0.6 | -54.6 ± 0.6 |
| CC/C(Cl)=P/BCF.O | 63.6 ± 0.6 | +32.8 ± 0.6 |


From C=C(Br)/N=C(/C)C=O

| product | barrier (kcal/mol) | reaction energy (kcal/mol) |
|---|---|---|
| CC1=COCC(Br)=N1 | 25.5 ± 0.6 | -8.2 ± 0.6 |
| CC1(C=O)CC(Br)=N1 | 26.6 ± 0.6 | -0.1 ± 0.6 |
| CC(=C=O)/N=C(\C)Br | 33.3 ± 0.6 | -0.2 ± 0.6 |
| C[C@]12N=C(Br)C[C@H]1O2 | 36.7 ± 0.6 | -5.3 ± 0.6 |
| C=C=NC(C)(Br)C=O | 38.5 ± 0.6 | +4.6 ± 0.6 |
| CC1N=C(Br)CC1=O | 39.5 ± 0.6 | -26.4 ± 0.6 |
| C=C(C=O)/N=C(\C)Br | 58.0 ± 0.6 | -6.7 ± 0.6 |


From C[SiH]1CC(SN)=CN1

| product | barrier (kcal/mol) | reaction energy (kcal/mol) |
|---|---|---|
| C[SiH](N)CC(=S)C=N | 52.3 ± 0.6 | -4.0 ± 0.6 |
| C[SiH]1CC(=S)C=N1.N | 61.5 ± 0.6 | +9.8 ± 0.6 |
| C[SiH2]/C=C(\C=N)SN | 67.4 ± 0.6 | +35.0 ± 0.6 |
| C[Si@H]1C[C@H](SN)C=N1 | 78.4 ± 0.6 | +5.2 ± 0.6 |
| C[Si@H]1C[C@@H](SN)C=N1 | 80.4 ± 0.6 | +5.1 ± 0.6 |


From C=C=C1[C@H](NS)O[C@@]1(C)CC

| product | barrier (kcal/mol) | reaction energy (kcal/mol) |
|---|---|---|
| C=C=C=CNS.CCC(C)=O | 52.5 ± 0.8 | +15.7 ± 0.8 |
| C=C=C=C(C)CC.O=CNS | 54.2 ± 0.8 | +9.1 ± 0.8 |
| C=C=C(/C=N\S)C(C)(O)CC | 58.4 ± 0.8 | -8.5 ± 0.8 |
| C=C=C(C(=C)CC)C(O)NS | 61.1 ± 0.8 | -2.1 ± 0.8 |
| CC#CC(NS)O/C(C)=C/C | 63.5 ± 0.8 | +5.2 ± 0.8 |
| C=C=C(/C(C)=C\C)C(O)NS | 63.5 ± 0.8 | -4.1 ± 0.8 |


From O=C1C[C@H]2N=C[C@@H]12

| product | barrier (kcal/mol) | reaction energy (kcal/mol) |
|---|---|---|
| C=C/N=C\C=C=O | 18.9 ± 0.5 | -11.1 ± 0.5 |
| C=C1O[C@@H]2N=C[C@H]12 | 52.9 ± 0.5 | +17.2 ± 0.5 |
| O=C=CC1C=CN1 | 63.0 ± 0.5 | +7.2 ± 0.5 |
| C#N.O=C1C=CC1 | 63.3 ± 0.5 | -0.2 ± 0.5 |